Lowest calculated barriers found (gas phase, no zero-point energy; products apart; closed-shell steps only; ±2 kJ/mol)

Reactant: CO[C@@]1(C#CN)S[C@@H]1F
Product: COC(C#CN)C(F)=S
Reaction energy: -3 kJ/mol
Barrier: 183 kJ/mol

Reactant: CO[C@@]1(C#CN)S[C@@H]1F
Product: C=O.NC=C=C1SC1F
Reaction energy: 66 kJ/mol
Barrier: 232 kJ/mol

---

Reactant: C/C=N/C=C=C(C)O
Product: C/C=[NH+]/C=C=C(C)[O-]
Reaction energy: 110 kJ/mol
Barrier: 129 kJ/mol

Reactant: C/C=N/C=C=C(C)O
Product: C/C=N/C=C\C(C)=O
Reaction energy: -111 kJ/mol
Barrier: 174 kJ/mol

Reactant: C/C=N/C=C=C(C)O
Product: C=C(O)/C=C\N=C\C
Reaction energy: -93 kJ/mol
Barrier: 261 kJ/mol

Reactant: C/C=N/C=C=C(C)O
Product: C=C(O)C1=CN1CC
Reaction energy: 177 kJ/mol
Barrier: 275 kJ/mol

---

Reactant: CCC(N)C1(C)NN1
Product: CCC(N)/C(C)=[NH+]/[NH-]
Reaction energy: 26 kJ/mol
Barrier: 211 kJ/mol

Reactant: CCC(N)C1(C)NN1
Product: C=C(NN)C(N)CC
Reaction energy: -20 kJ/mol
Barrier: 298 kJ/mol

---

Reactant: C#C[C@@]1(O)C[C@@H](C)C=C=N1
Product: C#CC(=O)CC(C)CC#N
Reaction energy: -223 kJ/mol
Barrier: 47 kJ/mol

---

Reactant: C/C(F)=C1/C(=O)C1S
Product: C=C(F)C(=C=O)CS
Reaction energy: -110 kJ/mol
Barrier: 157 kJ/mol

Reactant: C/C(F)=C1/C(=O)C1S
Product: C/C(F)=C\C1SC1=O
Reaction energy: -128 kJ/mol
Barrier: 187 kJ/mol

---

Reactant: CN1CNCC1(C)C
Product: C=NCC(C)(C)NC
Reaction energy: 39 kJ/mol
Barrier: 248 kJ/mol

Reactant: CN1CNCC1(C)C
Product: C=C(C)CNCNC
Reaction energy: 58 kJ/mol
Barrier: 289 kJ/mol

Reactant: CN1CNCC1(C)C
Product: CN1[CH-][NH2+]CC1(C)C
Reaction energy: 254 kJ/mol
Barrier: 346 kJ/mol

Reactant: CN1CNCC1(C)C
Product: C=NC(C)(C)CNC
Reaction energy: 43 kJ/mol
Barrier: 369 kJ/mol

Reactant: CN1CNCC1(C)C
Product: C=NCN(C)C(C)C
Reaction energy: 67 kJ/mol
Barrier: 452 kJ/mol